[1,2] hydrogen shift, calculated (gas phase, no zero-point energy; closed-shell steps only)

(reaction energy; kJ/mol)
- CN/C=C(N)/C(N)=C/S → CN/C=C(\N)C(=[NH2+])C[S-]: +44 ± 3
- CN1CCN(S)C2(C1)N[SiH2]2 → CN1CC[NH+]([S-])C2(C1)N[SiH2]2: +30 ± 3
- FC(Cl)=C=C1CN=CC1=S → FC(Cl)=C=C1C=[NH+]C=C1[S-]: +49 ± 9
- COC1(F)C=NC(=O)S1 → COC1(F)[C]NC(=O)S1: +125 ± 3
- CC1=CC(C)(F)OC1 → CC1=CC(C)(F)[OH+][CH-]1: +306 ± 3
- C=N[C@@H](C)[C@@H](C)P(C)O → [CH]N[C@@H](C)[C@@H](C)P(C)O: +133 ± 3